Easiest reactions found, calculated (gas phase, electronic energies; relative to separate molecules; products apart, ions in contact; from a machine-learned potential, ±2 kJ/mol)

product, barrier, reaction energy (kJ/mol)

CNC1CN=N1.FCSN=S
CNC1=NN(SNSCF)C1	88	-162
CNC1C=NN1SNSCF	136	-117
CN(N=S)C1CN=N1.FCS	142	-9

---

NC(F)(Cl)N1CN1
Cl.N=C(F)N1CN1	107	47
F.N=C(Cl)N1CN1	136	47
[CH2-]/[NH+]=N/C(N)(F)Cl	171	-7
N=C(F)[NH+]1CN1.[Cl-]	224	131
NC(F)(Cl)N1[CH-][NH2+]1	292	228